Calculated relative energies of isomers, eV (electronic energies, gas phase; best shapes found; ±0.02 eV)

COC[SH+][SiH2]C < COC[SH+]C[SiH3] < C[OH+]CSC[SiH3] < C[SH+]COC[SiH3]
0.00, 1.09, 1.22, 1.28

[SiH3]C1C=CC=CC1 < C=C/C=C\C=C\[SiH3] < C=CC/C=C/C=[SiH2]
0.00, 0.65, 1.63

C[C@@H]1[C@@H]2O[SiH2]ON12 < O=NC1CC[SiH2]O1 < O=NC1CO[SiH2]C1 < ON1[C@@H]2C[SiH2]O[C@@H]21 < O[C@H]1[C@H]2C[SiH2]ON21
0.00, 0.43, 0.61, 0.84, 0.93

C=NC(C)(Cl)C(C)=O < C=NC(C)(O)C(=C)Cl < C=C(Cl)O/C(C)=N\C < C=N[C@@]1(C)O[C@]1(C)Cl
0.00, 0.60, 0.70, 0.81

C=CC1=C(C=N)CS1 < CC#CC1(C=N)CS1 < C=C=C=C(C=N)CS < C=C=C=C1CSC1N < SCC1=CNCC#C1
0.00, 0.79, 1.09, 1.28, 2.20

CO[C@@]12CC[C@@H](C=N1)[C@@H]2C < COC1=C(C)C(C=N)CC1 < CO[C@@H]1CC[C@H]2C=N[C@]21C
0.00, 0.37, 0.74